Computed reactions, easiest found (gas phase, electronic energies; products apart; closed-shell steps only; machine-learned potential)

From C=C=C1CCC(O)N1N
- C=C=C(CC)N(N)C=O: reaction energy -0.6 ± 0.6 kcal/mol; barrier 94.9 ± 0.6 kcal/mol

From CC(C=O)C(C)(C)C(=O)F
- CC1=COC(O)(F)C1(C)C: reaction energy 4.6 ± 0.7 kcal/mol; barrier 51.3 ± 0.8 kcal/mol
- C/C=C/O.C=C(C)C(=O)F: reaction energy 29.3 ± 0.7 kcal/mol; barrier 56.9 ± 0.7 kcal/mol
- C[C@H]1C(=O)O[C@H](F)C1(C)C: reaction energy -13.3 ± 0.7 kcal/mol; barrier 60.9 ± 0.7 kcal/mol
- C=CC=O.CC(C)=C(O)F: reaction energy 44.5 ± 0.7 kcal/mol; barrier 62.2 ± 0.7 kcal/mol
- C/C(=C/O)C(C)(C)C(=O)F: reaction energy 7.6 ± 0.7 kcal/mol; barrier 74.7 ± 0.7 kcal/mol
- C.C/C=C(/C)C(=O)F.[C-]#[O+]: reaction energy 18.1 ± 0.7 kcal/mol; barrier 82.7 ± 0.7 kcal/mol
- C[C@H]1[C@@H](O)C[C@]1(C)C(=O)F: reaction energy 11.0 ± 0.7 kcal/mol; barrier 86.1 ± 2.1 kcal/mol
- CC(C)=C(C)C=O.O=CF: reaction energy 24.1 ± 0.7 kcal/mol; barrier 96.4 ± 2.1 kcal/mol

From C/C=N/C(=O)C(C)(C)CC
- C=CNC(=O)C(C)(C)CC: reaction energy -4.9 ± 0.7 kcal/mol; barrier 67.6 ± 0.7 kcal/mol
- C/C=N/C=O.CC=C(C)C: reaction energy 28.9 ± 0.7 kcal/mol; barrier 81.9 ± 0.7 kcal/mol
- CC#N.CCC(C)(C)[C]O: reaction energy 63.6 ± 0.7 kcal/mol; barrier 89.4 ± 0.8 kcal/mol

From COC#CSSN
- COC(=C=S)SN: reaction energy -9.2 ± 0.5 kcal/mol; barrier 30.0 ± 0.5 kcal/mol